Isomers, calculated energies in eV (gas phase, electronic energies; best shapes found; machine-learned potential, ±0.03 eV)

COCC1CCCSC1 < COC[C@@H]1CC[C@H](S)C1 < C=C(CCCS)COC
0.00, 0.19, 0.89

CC(=O)N(O)CC=N < N=CCN(O)C1CO1 < N[C@@H]1CN([C@H]2CO2)O1 < N=CC[NH+]([O-])C1CO1
0.00, 1.87, 2.17, 2.83

O=C(S)C(=S)CC(O)O < OC(=S)C(=S)CC(O)O < O[C@@H]1CC(=S)[C@@](O)(S)O1 < O=C1SC1(S)CC(O)O < O/C(S)=C1/CC(O)OS1
0.00, 0.19, 0.22, 0.46, 0.84

CCC1(N)C=CCC1=O < CCC1(N)C=CC=C1O < CC/C(N)=C\C=C/C=O < CCC(=N)/C=C\C[C]O
0.00, 0.41, 0.51, 2.74

N#CCCOC(=O)O < N=C=CCOC(=O)O < N#CCC1OC1(O)O < O=C(O)OCC1C=N1
0.00, 1.09, 1.52, 1.90

CSc1cc(C)oc1F < CSC(C)=C=CC(=O)F < CC#CC(SC)C(=O)F < CC#C/C(SC)=C(/O)F < C=C=C1[C@@H](SC)[C@@]1(O)F
0.00, 0.43, 0.60, 1.17, 2.47

CC1=C[C@@H](C)CC[Si@@H]1S < C[C@H]1CC[Si@@H]2S[C@]2(C)C1 < C/C=C\C(C)CC[SiH]=S < CCC(C)/C=C(/C)[SiH]=S
0.00, 0.35, 0.74, 0.88

C=CC(Cl)(CF)CCCC=O < C=C[C@@](Cl)(CF)[C@H](C=O)CC < C=C[C@@](Cl)(CF)[C@H]1CC[C@@H]1O < C[C@@H]1O[C@H]2CC[C@@H]2[C@]1(Cl)CF
0.00, 0.01, 0.39, 1.09

C=CC1=NC(=N)C/C1=C\CCl < C=CC(=C=CCCl)N=C=NC < C=CC(=C=CCCl)/N=C1\CN1
0.00, 1.90, 2.86

FC1=C(F)C(=S)CCS1 < FC1=C(F)C(S)=CCS1 < C=CC(=S)C(F)C(F)=S
0.00, 0.30, 0.71